Calculated start, saddle point and product (gas phase, electronic energies; ±0.5 kcal/mol)

C1=NSCN1 → C=S=NC=N (ring opening)

Reactant (Å):
C -0.546 1.056 -0.425
N -0.630 1.456 0.787
S -0.204 0.155 1.818
C 0.430 -0.886 0.455
N -0.186 -0.249 -0.702
H -0.809 1.705 -1.249
H 1.521 -0.863 0.412
H 0.082 -1.908 0.579
H 0.230 -0.427 -1.601

Transition state (Å), 45.3 kcal/mol above it:
C -0.535 0.997 -0.551
N -0.857 1.183 0.739
S 0.098 0.283 1.721
C 0.428 -1.100 0.867
N 0.075 -0.042 -1.058
H -0.811 1.841 -1.180
H 1.348 -1.614 1.119
H -0.346 -1.660 0.381
H 0.489 0.155 -1.965

Product (Å), at 30.4 kcal/mol:
C -0.589 1.061 -0.656
N -0.431 1.266 0.694
S 0.198 0.220 1.678
C 0.711 -1.210 1.112
N -0.246 0.003 -1.297
H -1.049 1.923 -1.135
H 1.127 -1.846 1.881
H 0.646 -1.495 0.076
H -0.478 0.119 -2.279

Bond lengths, start to saddle to product (Å; atoms in order): C4-N5 1.46, 2.23, 2.86


C=CC(=C)C(N)(F)CN → C=CC(=C)C(=N)CN.F (loss of hydrogen fluoride)

Reactant (Å):
C -2.470 -1.435 0.714
C -1.718 -0.710 -0.117
C -0.266 -0.892 -0.285
C 0.314 -2.096 -0.249
C 0.552 0.366 -0.473
N 1.855 0.120 -0.939
F -0.179 1.161 -1.421
C 0.593 1.215 0.789
N 1.326 2.446 0.518
H -2.036 -2.194 1.350
H -3.536 -1.276 0.781
H -2.176 0.076 -0.705
H 1.385 -2.201 -0.326
H -0.290 -2.987 -0.144
H 2.384 0.981 -0.940
H 1.848 -0.299 -1.856
H -0.436 1.371 1.124
H 1.120 0.647 1.554
H 0.768 3.054 -0.065
H 1.516 2.942 1.377

Transition state (Å), 39.6 kcal/mol above it:
C -2.391 -1.420 0.779
C -1.611 -0.712 -0.039
C -0.164 -0.945 -0.181
C 0.395 -2.161 -0.257
C 0.725 0.222 -0.170
N 1.689 0.320 -1.024
F -0.319 0.588 -2.238
C 0.585 1.251 0.907
N 1.389 2.421 0.603
H -1.985 -2.190 1.422
H -3.457 -1.246 0.817
H -1.998 0.065 -0.687
H 1.466 -2.283 -0.323
H -0.224 -3.047 -0.258
H 2.245 1.164 -0.944
H 1.315 0.049 -1.958
H -0.487 1.437 1.011
H 0.915 0.803 1.847
H 0.901 3.012 -0.057
H 1.563 2.966 1.434

Product (Å), at 3.2 kcal/mol:
C -2.392 -1.376 1.185
C -1.737 -0.543 0.372
C -0.378 -0.786 -0.144
C 0.030 -1.998 -0.543
C 0.561 0.364 -0.208
N 1.436 0.447 -1.130
F 1.916 -1.148 -3.144
C 0.459 1.401 0.894
N 1.362 2.515 0.655
H -1.923 -2.277 1.557
H -3.406 -1.171 1.494
H -2.230 0.368 0.051
H 1.036 -2.159 -0.899
H -0.653 -2.836 -0.540
H 2.018 1.269 -0.959
H 1.724 -0.553 -2.422
H -0.587 1.696 1.005
H 0.731 0.907 1.828
H 0.915 3.240 0.113
H 1.669 2.930 1.521

Changing bonds at start, saddle and product (Å; atoms numbered as listed): C5-F7 1.44, 2.34, 3.57; N6-H16 1.01, 1.04, 1.66; F7-H16 2.54, 1.74, 0.95